Isomers, calculated energies in eV (gas phase, no zero-point energy; best shapes found; machine-learned potential, ±0.03 eV)

| isomer | energy |
|---|---|
| C=C(O)SOC(=O)C(P)Cl | 0.00 |
| CC(=O)O/C(OS)=C(\P)Cl | 0.36 |
| CC1(O)O/C(=C(\P)Cl)OS1 | 0.49 |

| isomer | energy |
|---|---|
| CC(=O)C(=S)C#CC(C)F | 0.00 |
| C=C(O)C(=S)C#CC(C)F | 0.08 |
| CC(F)=C=C1C(=S)C1(C)O | 1.62 |

| isomer | energy |
|---|---|
| O/N=C\CN=C=S | 0.00 |
| O/N=C/CN=C=S | 0.01 |
| C=CN(O)SC#N | 1.11 |

| isomer | energy |
|---|---|
| C=CC(F)N(/C=C/F)C(C)=O | 0.00 |
| CC(=O)/N=C\C(F)C/C=C/F | 0.01 |
| C/C(=N\C=C\F)OC/C=C/F | 0.71 |

| isomer | energy |
|---|---|
| F/C=C/C=C/[SiH3] | 0.00 |
| F[C@H]1[C@@H]2C[SiH2][C@H]12 | 0.26 |
| F[C@@H]1C=C[C@H]1[SiH3] | 0.52 |
| F[C@@H]1C[C@H]2[SiH2][C@H]21 | 0.75 |
| F[C@@H]1[C@H]2[C@@H]([SiH3])[C@H]12 | 1.12 |

| isomer | energy |
|---|---|
| C#CC(=O)/C=C(/N)CC | 0.00 |
| C=C1C(O)=C1C(=N)CC | 1.25 |
| C#CC(O)=C=C(N)CC | 1.31 |
| C=C1OC1=C=C(N)CC | 1.88 |
| C#CC([O-])=C=C([NH3+])CC | 2.70 |

| isomer | energy |
|---|---|
| C=C1OCB(C)S1 | 0.00 |
| CB1C=C(S)OC1 | 0.42 |
| CB1COC(=S)C1 | 0.55 |
| CB(C=C=S)CO | 1.11 |
| C/B=C/C(=S)OC | 2.15 |
| C[BH-](C=O)CC#[S+] | 2.45 |

| isomer | energy |
|---|---|
| N=C1C/C1=C(\Cl)C=C=O | 0.00 |
| NC1=C(C(Cl)=C=C=O)C1 | 0.45 |
| C=C([C]N)C(Cl)=C=C=O | 0.82 |
| O=C=C=C(Cl)[C@]12C[C@H]1N2 | 1.10 |

| isomer | energy |
|---|---|
| F/C=C/C=C/c1ccco1 | 0.00 |
| F[C@H]1C=C[C@@H]1c1ccco1 | 0.60 |
| F[C@H]1[C@H]2[C@H](c3ccco3)[C@@H]12 | 1.20 |
| F[C@H]1[C@H]2C=C3C=C[C@H](O3)[C@@H]12 | 2.71 |

| isomer | energy |
|---|---|
| C=C1OC(C)N=C1Cl | 0.00 |
| C=C1OCCN=C1Cl | 0.41 |
| CC1=C(Cl)N=CCO1 | 0.46 |
| C=C/N=C(/Cl)C(C)=O | 0.54 |